Isomers, calculated energies in eV (gas phase, no zero-point energy; best shapes found; machine-learned potential, ±0.016 eV)

| isomer | energy |
|---|---|
| CC(=O)OC/[O+]=C(/C)O | 0.00 |
| CC1=[O+]C(C)(O)OCO1 | 0.37 |
| C=C(O)OC/[O+]=C(/C)O | 1.47 |